Calculated start, saddle point and product (electronic energies, gas phase; from a machine-learned potential, ±0.6 kcal/mol)

CC(C)(O)N1CO1 → CC(C)(O)NC=O

Reactant (Å):
C 1.05 -0.18 1.36
C -0.00 -0.19 0.27
C -0.28 -1.59 -0.25
O -1.22 0.32 0.74
N 0.56 0.57 -0.87
C -0.39 1.32 -1.62
O 0.32 2.02 -0.63
H 1.98 -0.60 1.00
H 1.24 0.85 1.67
H 0.70 -0.75 2.22
H 0.62 -2.01 -0.70
H -0.61 -2.22 0.57
H -1.07 -1.55 -1.00
H -1.05 1.23 1.03
H -0.10 1.54 -2.64
H -1.44 1.18 -1.42

Transition state (Å), 38.6 kcal/mol above it:
C 1.15 -0.19 1.16
C -0.02 -0.28 0.19
C -0.35 -1.74 -0.13
O -1.20 0.26 0.75
N 0.37 0.30 -1.08
C -0.30 1.51 -1.41
O -0.13 2.36 -0.35
H 2.04 -0.62 0.72
H 1.34 0.86 1.39
H 0.89 -0.72 2.07
H 0.51 -2.23 -0.59
H -0.62 -2.25 0.79
H -1.19 -1.79 -0.82
H -1.03 1.18 0.99
H 0.20 1.98 -2.27
H -1.35 1.30 -1.69

Product (Å), at -66.2 kcal/mol:
C 1.02 -0.22 1.08
C -0.22 -0.22 0.20
C -0.68 -1.63 -0.11
O -1.29 0.43 0.83
N 0.09 0.44 -1.08
C 0.24 1.77 -1.17
O 0.21 2.54 -0.22
H 1.84 -0.76 0.60
H 1.34 0.81 1.27
H 0.79 -0.69 2.03
H 0.10 -2.20 -0.60
H -0.93 -2.13 0.83
H -1.57 -1.60 -0.73
H -1.02 1.35 0.93
H 0.39 2.13 -2.20
H 0.00 -0.09 -1.93

Changing bonds at start, saddle and product (Å; atoms numbered as listed): N5–O7 1.49, 2.24, 2.27; C6–H16 1.08, 1.10, 2.02; N5–H16 2.16, 2.08, 1.00


NC(SS)/C(O)=N/CCl → C=NC(=O)C(N)SS.Cl (loss of hydrogen chloride)

Reactant (Å):
N 0.59 1.17 2.19
C 0.94 0.37 1.04
S 2.23 1.39 0.20
S 2.28 0.68 -1.71
C -0.19 0.04 0.11
O -0.89 1.13 -0.25
N -0.38 -1.18 -0.21
C -1.45 -1.67 -0.99
Cl -2.12 -0.60 -2.33
H 0.13 0.61 2.89
H -0.03 1.93 1.92
H 1.39 -0.56 1.36
H 3.16 -0.32 -1.53
H -1.52 0.89 -0.95
H -1.13 -2.56 -1.52
H -2.31 -1.90 -0.36

Transition state (Å), 18.9 kcal/mol above it:
N 0.33 1.33 2.13
C 0.87 0.50 1.08
S 2.16 1.55 0.31
S 2.39 0.82 -1.58
C -0.15 0.05 0.06
O -0.91 0.92 -0.46
N -0.13 -1.21 -0.34
C -1.15 -1.93 -0.63
Cl -2.43 -0.39 -2.35
H -0.18 0.79 2.81
H -0.27 2.04 1.74
H 1.34 -0.39 1.50
H 3.30 -0.13 -1.32
H -1.59 0.45 -1.28
H -1.02 -2.79 -1.28
H -2.10 -1.81 -0.13

Product (Å), at 8.8 kcal/mol:
N 0.35 1.33 2.15
C 0.89 0.49 1.11
S 2.22 1.52 0.38
S 2.44 0.88 -1.54
C -0.12 0.08 0.05
O -0.95 0.86 -0.37
N 0.04 -1.22 -0.43
C -0.97 -1.99 -0.44
Cl -2.78 -0.13 -2.76
H -0.15 0.79 2.84
H -0.28 2.02 1.75
H 1.34 -0.40 1.55
H 3.28 -0.14 -1.33
H -2.05 0.37 -1.82
H -0.88 -2.98 -0.86
H -1.94 -1.68 -0.03

Bond lengths, start to saddle to product (Å; atoms in order): O6–H14 0.97, 1.16, 1.88; C8–Cl9 1.84, 2.63, 3.48; Cl9–H14 2.12, 1.60, 1.29